Computed barriers and reaction energies (gas phase, electronic energies; relative to separate molecules; from a machine-learned potential, ±1.8 kJ/mol)

C1SC1[CH:1]=[CH2:2].[ClH:3]>>C1S[C@@H]1[C@@H:1]([CH3:2])[Cl:3]
broken Cl3–H4; formed C1–Cl3, C2–H4
barrier 138 kJ/mol, reaction energy -89 kJ/mol

C1SC1[CH:1]=[CH2:2].[ClH:3]>>C1SC1[CH2:1][CH2:2][Cl:3]
broken Cl3–H4; formed C1–H4, C2–Cl3
barrier 183 kJ/mol, reaction energy -78 kJ/mol